Calculated barriers (electronic energies, gas phase; closed-shell steps only)

Reactant: C=[N+](C)CB(O)O
Product: C=[N+](C)C.O=BO
Barrier: 62.7 ± 0.5 kcal/mol

Reactant: C=[N+](C)CB(O)O
Product: C=NCB(O)[OH+]C
Barrier: 82.0 ± 0.5 kcal/mol

Reactant: C=[N+](C)CB(O)O
Product: C[NH+]1CC1B(O)O
Barrier: 93.4 ± 2.1 kcal/mol

Reactant: C=[N+](C)CB(O)O
Product: C=[N+]=C.CB(O)O
Barrier: 93.8 ± 0.5 kcal/mol